Computed reactions, easiest found (gas phase, no zero-point energy; relative to separate molecules; from a machine-learned potential, ±0.8 kcal/mol)

# CC(C)=CC=N.NC1CNPC1
  CC(C)(CC=N)P1CC(N)CN1   activation energy 32.4 kcal/mol; reaction energy -20.5 kcal/mol
  CC(C)[C@@H](C=N)N1C[C@H](N)CP1   activation energy 67.0 kcal/mol; reaction energy -12.7 kcal/mol